Calculated reaction path (gas phase, electronic energies; from a machine-learned potential, ±3 kJ/mol)

CCN(CC)C1CBO1 → CCN(BCC=O)CC

Start (Å)
C -1.972 -1.724 0.411
C -0.540 -1.442 0.001
N -0.092 -0.107 0.401
C -0.888 0.981 -0.169
C -0.931 1.065 -1.693
C 1.304 0.050 0.132
C 1.989 1.286 0.733
B 2.781 0.152 1.497
O 2.087 -0.886 0.950
H -2.689 -1.136 -0.161
H -2.203 -2.775 0.243
H -2.112 -1.505 1.468
H 0.125 -2.150 0.495
H -0.421 -1.596 -1.082
H -1.902 0.880 0.218
H -0.499 1.916 0.231
H 0.063 1.203 -2.117
H -1.367 0.171 -2.138
H -1.540 1.916 -1.996
H 1.574 -0.153 -0.914
H 2.518 1.924 0.030
H 1.325 1.883 1.354
H 3.674 0.037 2.271

Saddle point (Å), 124 kJ/mol above the start
C -1.099 -1.828 1.179
C -0.338 -1.395 -0.067
N 0.187 -0.032 0.006
C -0.844 1.001 0.060
C -1.746 1.030 -1.162
C 2.027 0.138 -0.833
C 2.133 1.363 -0.013
B 1.458 0.170 0.899
O 2.373 -0.811 -0.007
H -2.020 -1.260 1.312
H -1.368 -2.880 1.102
H -0.486 -1.696 2.069
H 0.520 -2.050 -0.211
H -0.977 -1.489 -0.947
H -1.447 0.874 0.965
H -0.343 1.961 0.167
H -1.155 1.108 -2.073
H -2.370 0.141 -1.234
H -2.409 1.893 -1.110
H 1.942 -0.042 -1.903
H 3.172 1.569 0.233
H 1.599 2.246 -0.342
H 1.475 -0.021 2.080

Product (Å), -67 kJ/mol from the start
C -1.358 -0.538 2.531
C -0.848 -1.129 1.227
N -0.157 -0.143 0.399
C -1.054 0.712 -0.379
C -1.318 0.146 -1.765
C 2.765 0.186 -1.617
C 2.017 0.951 -0.571
B 1.227 -0.085 0.342
O 2.416 0.090 -2.771
H -2.028 0.301 2.353
H -1.903 -1.288 3.103
H -0.522 -0.184 3.133
H -0.153 -1.941 1.435
H -1.676 -1.549 0.651
H -1.989 0.818 0.171
H -0.623 1.709 -0.457
H -0.394 0.097 -2.340
H -1.732 -0.860 -1.698
H -2.031 0.771 -2.303
H 3.672 -0.341 -1.268
H 2.747 1.462 0.063
H 1.384 1.684 -1.065
H 1.840 -0.878 0.993

Changing bonds at start, saddle and product (Å; atoms numbered as listed): N3-C6 1.43, 2.03, 3.57; B8-O9 1.36, 1.62, 3.34; N3-B8 3.09, 1.57, 1.39